Calculated barriers (gas phase, no zero-point energy; relative to separate molecules; closed-shell steps only)

{
  "reactant": "CC1(O)CCBC1=O",
  "reactions_kcal_mol": [
    {
      "product": "CC1(O)CC[BH-]1C#[O+]",
      "barrier": 23,
      "error": 1,
      "type": "[1,2] shift of a group"
    },
    {
      "product": "BC(=O)C(C)(O)C=C",
      "barrier": 31,
      "error": 1
    },
    {
      "product": "CC1(C=O)CCBO1",
      "barrier": 49,
      "error": 1
    },
    {
      "product": "CC12CC[BH-]3[O+]1C32O",
      "barrier": 49,
      "error": 1
    },
    {
      "product": "O=CC1(O)CBCC1",
      "barrier": 60,
      "error": 1
    }
  ]
}

{
  "reactant": "CC1(CF)CCCC1",
  "reactions_kcal_mol": [
    {
      "product": "CC1(F)CCCCC1",
      "barrier": 78,
      "error": 1
    },
    {
      "product": "C=C1CCCC1.CF",
      "barrier": 92,
      "error": 2,
      "type": "loss of fluoromethane"
    },
    {
      "product": "C[C@@]12CC[C@@H](C1)C2.F",
      "barrier": 92,
      "error": 1,
      "type": "loss of hydrogen fluoride"
    },
    {
      "product": "CCCC/C(C)=C/F",
      "barrier": 118,
      "error": 1
    },
    {
      "product": "CCCC/C(C)=C\\F",
      "barrier": 118,
      "error": 1
    }
  ]
}

{
  "reactant": "COC(=O)CC(=O)O[O-]",
  "reactions_kcal_mol": [
    {
      "product": "COC(=O)/C=C(\\[O-])OO",
      "barrier": 10,
      "error": 1,
      "type": "[1,4] hydrogen shift"
    },
    {
      "product": "COC(=O)/C=C(\\O)O[O-]",
      "barrier": 55,
      "error": 1,
      "type": "[1,3] hydrogen shift"
    },
    {
      "product": "COC(=O)COC(=O)[O-]",
      "barrier": 63,
      "error": 2
    }
  ]
}

{
  "reactant": "C=C(N)C(=O)O",
  "reactions_kcal_mol": [
    {
      "product": "CC(=[NH2+])C(=O)[O-]",
      "barrier": 38,
      "error": 1,
      "type": "[1,4] hydrogen shift"
    },
    {
      "product": "N[C]CC(=O)O",
      "barrier": 65,
      "error": 1,
      "type": "[1,2] shift of a group"
    },
    {
      "product": "N=C1CC1(O)O",
      "barrier": 67,
      "error": 1
    },
    {
      "product": "CC(=N)C(=O)O",
      "barrier": 70,
      "error": 1,
      "type": "[1,3] hydrogen shift"
    }
  ]
}

{
  "reactant": "C=CN(C)C.N#CCC=O",
  "reactions_kcal_mol": [
    {
      "product": "CC=[N+](C)C.N#C/C=C\\[O-]",
      "barrier": 13,
      "error": 1,
      "type": "hydrogen transfer between molecules"
    },
    {
      "product": "CC(O/C=C\\C#N)N(C)C",
      "barrier": 18,
      "error": 1,
      "type": "addition"
    },
    {
      "product": "CN(C)CCO/C=C/C#N",
      "barrier": 43,
      "error": 1,
      "type": "addition"
    },
    {
      "product": "CN(C)CCN=C=CC=O",
      "barrier": 48,
      "error": 1,
      "type": "addition"
    },
    {
      "product": "CC(C(=O)CC#N)N(C)C",
      "barrier": 57,
      "error": 1,
      "type": "addition"
    }
  ]
}

{
  "reactant": "Br.CC(=O)OCC#N",
  "reactions_kcal_mol": [
    {
      "product": "CC(=O)OCC(=N)Br",
      "barrier": 36,
      "error": 1,
      "type": "addition"
    }
  ]
}

{
  "reactant": "CC1=C(C)N(O)C1",
  "reactions_kcal_mol": [
    {
      "product": "C=C(C)/C(C)=N/O",
      "barrier": 21,
      "error": 1,
      "type": "ring opening"
    },
    {
      "product": "CC1=C(C)N=C1.O",
      "barrier": 51,
      "error": 2,
      "type": "loss of water"
    },
    {
      "product": "C[C@]1(O)N2C[C@@]21C",
      "barrier": 52,
      "error": 2
    },
    {
      "product": "CC1=[N+]([O-])CC1C",
      "barrier": 64,
      "error": 1,
      "type": "[1,4] hydrogen shift"
    }
  ]
}

{
  "reactant": "C=CC(=C)OC.CCCC#N",
  "reactions_kcal_mol": [
    {
      "product": "CCCC1=NCC(OC)=CC1",
      "barrier": 37,
      "error": 1,
      "type": "[4+2] cycloaddition"
    },
    {
      "product": "C=C(CCN=C=CCC)OC",
      "barrier": 47,
      "error": 1,
      "type": "addition"
    },
    {
      "product": "C=CC(CN=C=CCC)OC",
      "barrier": 60,
      "error": 1,
      "type": "addition"
    }
  ]
}

{
  "reactant": "C=C(C)/C=C(\\C)C(C)CC",
  "reactions_kcal_mol": [
    {
      "product": "C=C(C)[C@H]1C[C@@H]1[C@@H](C)CC",
      "barrier": 72,
      "error": 1
    }
  ]
}

{
  "reactant": "CC(C)NC1=NC1",
  "reactions_kcal_mol": [
    {
      "product": "CC(C)NC1=CN1",
      "barrier": 58,
      "error": 1,
      "type": "[1,3] hydrogen shift"
    },
    {
      "product": "CC(C)NCC#N",
      "barrier": 67,
      "error": 2
    },
    {
      "product": "CN=C=NC(C)C",
      "barrier": 72,
      "error": 1
    },
    {
      "product": "C=CC.NC1=NC1",
      "barrier": 80,
      "error": 1,
      "type": "loss of propene"
    }
  ]
}

{
  "reactant": "CS(=O)(=O)CC#N.O=COO",
  "reactions_kcal_mol": [
    {
      "product": "CS(=O)(=CC#N)OC(O)OO",
      "barrier": 40,
      "error": 1,
      "type": "addition"
    },
    {
      "product": "CS(=O)(=O)CC#[N+][O-].O=CO",
      "barrier": 45,
      "error": 1
    },
    {
      "product": "C=S(=O)(CC#N)OC(O)OO",
      "barrier": 55,
      "error": 1,
      "type": "addition"
    }
  ]
}

{
  "reactant": "CC(=C\\C=O)/C(=C/N)CO",
  "reactions_kcal_mol": [
    {
      "product": "C=C(C=N)/C(C)=C/C=O.O",
      "barrier": 39,
      "error": 1,
      "type": "loss of water"
    },
    {
      "product": "C/C(=C\\C=O)C(C=N)CO",
      "barrier": 58,
      "error": 1
    },
    {
      "product": "C/C(C=C=O)=C(/CN)CO",
      "barrier": 73,
      "error": 1,
      "type": "[1,5] hydrogen shift"
    },
    {
      "product": "C[C@H]1/C(=C/N)CO[C@@H]1C=O",
      "barrier": 84,
      "error": 1
    }
  ]
}